Computed reactions and their energies (gas phase, no zero-point energy; reactants and products apart; closed-shell steps only)

reaction, reaction energy (kcal/mol)
CC(C)=COC(=O)SC#N>>CC(C)=COC(=O)N=C=S,-8.2 ± 0.7
CC(C)=COC(=O)SC#N>>CC(C)=COC#N.O=C=S,7.8 ± 0.7
CC(C)=COC(=O)SC#N>>CC(C)(C=O)C(=O)SC#N,-1.8 ± 0.7
CC(C)=COC(=O)SC#N>>CC1(C)O[C@@]2(SC#N)O[C@@H]12,44.9 ± 0.7
CC(=O)C[C@@](C)(O)O[C@H](C)O>>CC(=O)/C=C(/C)O.CC(O)O,8.0 ± 0.4
CC(=O)C[C@@](C)(O)O[C@H](C)O>>CC(=O)/C=C(\C)OC(C)O.O,17.5 ± 0.4
CC(=O)C[C@@](C)(O)O[C@H](C)O>>C=COC(C)(O)CC(C)=O.O,21.8 ± 0.4
CC(=O)C[C@@](C)(O)O[C@H](C)O>>C.CC(=O)CC(C)(O)OC=O,1.7 ± 0.4
C[C@@H]1O[C@H](C)[C@]1(C)F>>C=C1[C@H](C)O[C@@H]1C.F,19.7 ± 0.6
C[C@@H]1O[C@H](C)[C@]1(C)F>>C=C[C@@](C)(F)[C@@H](C)O,-4.9 ± 0.6
C[C@@H]1O[C@H](C)[C@]1(C)F>>C/C=C(/C)F.CC=O,8.7 ± 0.6
C[C@@H]1O[C@H](C)[C@]1(C)F>>C[C@@H](F)[C@]1(C)O[C@@H]1C,4.5 ± 0.6
CC1(O)C[O+]=[Si-]O1>>CC(=O)C/[O+]=[Si-]\O,0.8 ± 0.5
CC1(O)C[O+]=[Si-]O1>>C=C(O)C/[O+]=[Si-]\O,16.0 ± 0.5
CC1(O)C[O+]=[Si-]O1>>CC1(O)[CH-][O+]=[SiH]O1,49.9 ± 0.5
CC1(O)C[O+]=[Si-]O1>>C/[O+]=[Si-]\OC(C)=O,1.7 ± 0.5
O=C=C(Cl)N(O)CO>>O.O=C/N=C(/Cl)C=O,-43.6 ± 0.6
O=C=C(Cl)N(O)CO>>O=C(O)/C(Cl)=N\CO,-63.7 ± 0.6
O=C=C(Cl)N(O)CO>>O=C1OCN(O)C1Cl,-33.2 ± 0.6
O=C=C(Cl)N(O)CO>>O=C1ON(CO)C1Cl,-22.9 ± 0.6
O=C=C(Cl)N(O)CO>>O=C(CO)/C(Cl)=N/O,-27.3 ± 0.6
O=C=C(Cl)N(O)CO>>O=NCO.OC#CCl,54.0 ± 0.6
C/C=C/OCC(=C=S)NCS>>C/C=C/OCC(=C=S)[NH2+]C[S-],26.2 ± 0.8
C/C=C/OCC(=C=S)NCS>>CC1COCC(=C=S)N1CS,-16.1 ± 0.8
C=C(N)C(=C)Cl.S=CCOCS>>NC1=C(Cl)CSC(COCS)C1,-46.5 ± 0.8
C=C(N)C(=C)Cl.S=CCOCS>>NC1=C(Cl)CC(COCS)SC1,-45.3 ± 0.8
C=C(N)C(=C)Cl.S=CCOCS>>C/C(Cl)=C(/N)CSCOCC=S,-28.1 ± 0.8
CC1ON1C(N)=C=O>>CC(=O)/N=C(/N)C=O,-80.1 ± 0.6
CC1ON1C(N)=C=O>>CC1N=C(N)C(=O)O1,-97.8 ± 0.6
CC1ON1C(N)=C=O>>C=CO/N=C(/N)C=O,-21.2 ± 0.6
C=CC(=N)/C(=N\O)C(=S)CC>>C=C/C(N)=C(/N=O)C(=S)CC,2.5 ± 0.8
C=CC(=N)/C(=N\O)C(=S)CC>>CCC(=S)C1=NOCCC1=N,-8.2 ± 0.8
C=N[C@@](C)(C(=O)F)[C@H](F)OC>>C#N.COC(F)/C(C)=C(\O)F,20.7 ± 0.8
C=N[C@@](C)(C(=O)F)[C@H](F)OC>>C=NC(=C)C(F)OC.O[C]F,70.5 ± 0.8
C=N[C@@](C)(C(=O)F)[C@H](F)OC>>C=N/C(C)=C(/F)OC.O=CF,28.9 ± 0.8
C=N[C@@](C)(C(=O)F)[C@H](F)OC>>C[C@@]1(C(=O)F)NCCO[C@H]1F,-20.2 ± 0.8
CC(C)=C=CN.N#C/C=C/CN>>CC(C)=C(C=N)C(C#N)CCN,-37.7 ± 0.8
C=C=C1OS1.C=N/C=C/SC>>C=C(C[N-]/C=C/SC)C1=[S+]O1,-2.9 ± 2.1